Calculated reactions, lowest barriers found (gas phase, no zero-point energy; products apart; closed-shell steps only)

Reactant: NC/C(O)=C\Cl
Product: NCC(=O)CCl
Barrier: 59.5 ± 0.4 kcal/mol
Reaction energy: -7.3 ± 0.4 kcal/mol

Reactant: NC/C(O)=C\Cl
Product: OC1(CCl)CN1
Barrier: 77.8 ± 0.4 kcal/mol
Reaction energy: 10.4 ± 0.4 kcal/mol

Reactant: NC/C(O)=C\Cl
Product: NC=C=CCl.O
Barrier: 88.0 ± 0.4 kcal/mol
Reaction energy: 28.7 ± 0.4 kcal/mol

Reactant: NC/C(O)=C\Cl
Product: CN.O=C=CCl
Barrier: 97.5 ± 0.4 kcal/mol
Reaction energy: 28.9 ± 0.4 kcal/mol

Reactant: NC/C(O)=C\Cl
Product: NC/C(Cl)=C\O
Barrier: 97.6 ± 0.4 kcal/mol
Reaction energy: -0.2 ± 0.4 kcal/mol

Reactant: C[C@@]1(N)CC[C@H]1N
Product: CC1([NH3+])CC[C-]1N
Barrier: 76.0 ± 0.5 kcal/mol
Reaction energy: 74.9 ± 0.5 kcal/mol

Reactant: C[C@@]1(N)CC[C@H]1N
Product: CCC(N)C(C)=N
Barrier: 86.4 ± 0.5 kcal/mol
Reaction energy: -8.6 ± 0.5 kcal/mol

Reactant: C[C@@]1(N)CC[C@H]1N
Product: CC(=N)CCCN
Barrier: 86.6 ± 0.5 kcal/mol
Reaction energy: -5.7 ± 0.5 kcal/mol

Reactant: C[C@@]1(N)CC[C@H]1N
Product: CCC(C)(N)C=N
Barrier: 88.3 ± 0.5 kcal/mol
Reaction energy: -6.9 ± 0.5 kcal/mol

Reactant: O=C1OCCBC1Cl
Product: Cl/C=C1/OBCCO1
Barrier: 22.2 ± 0.6 kcal/mol
Reaction energy: -8.3 ± 0.6 kcal/mol

Reactant: O=C1OCCBC1Cl
Product: O=C1[O+]=CC[BH2-]C1Cl
Barrier: 28.7 ± 0.6 kcal/mol
Reaction energy: 24.1 ± 0.6 kcal/mol

Reactant: O=C1OCCBC1Cl
Product: O=C=C(Cl)BCCO
Barrier: 55.7 ± 0.6 kcal/mol
Reaction energy: 19.1 ± 0.6 kcal/mol

Reactant: O=C1OCCBC1Cl
Product: C=CBC(Cl)C(=O)O
Barrier: 66.5 ± 0.6 kcal/mol
Reaction energy: 4.2 ± 0.6 kcal/mol

Reactant: O=C1OCCBC1Cl
Product: O=CCBC(Cl)C=O
Barrier: 71.3 ± 0.6 kcal/mol
Reaction energy: 19.7 ± 0.6 kcal/mol

Reactant: C=C1CC(=C=S)N(C)C1C
Product: C=CC(=C)C/C(C=S)=N/C
Barrier: 61.1 ± 0.8 kcal/mol
Reaction energy: 5.3 ± 0.7 kcal/mol

Reactant: C=C1CC(=C=S)N(C)C1C
Product: C=C1C/C(=C\[S-])[N+](C)=C1C
Barrier: 65.1 ± 0.7 kcal/mol
Reaction energy: -8.9 ± 0.7 kcal/mol

Reactant: C=C1CC(=C=S)N(C)C1C
Product: C=C1C=C([C-]=S)[NH+](C)C1C
Barrier: 69.8 ± 0.7 kcal/mol
Reaction energy: 41.3 ± 2.1 kcal/mol

Reactant: C=C1CC(=C=S)N(C)C1C
Product: C[C@@H]1N(C)[C@]23C[C@@]12CC3=S
Barrier: 75.9 ± 2.1 kcal/mol
Reaction energy: 44.5 ± 0.7 kcal/mol